Calculated reaction energies (gas phase, electronic energies; products apart; closed-shell steps only)

[BH3-]CC=[OH+]
1. BCCO; energy change -16.7 ± 0.3 kcal/mol
2. BC(C)O; energy change -14.8 ± 0.3 kcal/mol
3. [BH3-][OH+]C=C; energy change -0.5 ± 0.3 kcal/mol
4. B/C=C/O.[H][H]; energy change +3.3 ± 0.3 kcal/mol
5. [OH2+]C1[BH2-]C1; energy change +33.8 ± 0.3 kcal/mol

C/C=C/P(CC)CC
1. C=C.CC/C=P\CC; energy change +31.9 ± 0.6 kcal/mol
2. C=C.CC/C=P/CC; energy change +31.5 ± 0.6 kcal/mol
3. CCP1CCC(C)C1; energy change -16.8 ± 0.6 kcal/mol
4. CCC1CCP1CC; energy change -0.2 ± 0.6 kcal/mol

CC[C@@H]1C[C@@H](O)CN1C
1. CCC1CC=CN1C.O; energy change +10.1 ± 0.6 kcal/mol
2. C/C=C\CC(O)CNC; energy change +11.7 ± 0.6 kcal/mol
3. CCC1C=CCN1C.O; energy change +13.3 ± 0.6 kcal/mol
4. CCC1[CH-]C(O)C[NH+]1C; energy change +58.4 ± 0.7 kcal/mol

CCN(C)C1(Cl)CC1
1. CCN(C)C1=CC1.Cl; energy change +42.4 ± 0.6 kcal/mol
2. C=C.CNC1(Cl)CC1; energy change +22.8 ± 0.6 kcal/mol
3. C[CH-][NH+](C)C1(Cl)CC1; energy change +72.1 ± 0.6 kcal/mol

C=COC(N)O
1. CC=O.NC=O; energy change -10.2 ± 0.4 kcal/mol
2. C=CO.NC=O; energy change -1.0 ± 0.4 kcal/mol
3. CC=O.N=CO; energy change +0.5 ± 0.4 kcal/mol
4. C=COC=O.N; energy change +4.1 ± 0.4 kcal/mol
5. C=COC=N.O; energy change +11.2 ± 0.4 kcal/mol

C[C@@]1(CN)O[C@@H]1F
1. CC(F)(C=O)CN; energy change -16.5 ± 0.5 kcal/mol
2. C/C=C\N.O=CF; energy change -6.5 ± 0.5 kcal/mol
3. CC(CN)C(=O)F; energy change -33.6 ± 0.5 kcal/mol
4. C=C(CN)C(O)F; energy change -14.2 ± 0.5 kcal/mol
5. C/C(CN)=[O+]/[CH-]F; energy change +53.2 ± 0.5 kcal/mol